Computed reactions, easiest found (gas phase, no zero-point energy; products apart; closed-shell steps only)

# C=C(O)C(=C)C(C)Cl

| product | barrier (kJ/mol) | reaction energy (kJ/mol) |
|---|---|---|
| CC(Cl)C1=C(O)CC1 | 177 ± 2 | 17 ± 2 |
| C[C@@H](Cl)[C@]1(C)CC1=O | 229 ± 3 | 49 ± 2 |
| C=C(C(C)=O)C(C)Cl | 234 ± 2 | -51 ± 2 |
| C=C(O)[C@@]1(C)C[C@H]1Cl | 330 ± 9 | 40 ± 2 |

* * *

# CCCC(N)F

| product | barrier (kJ/mol) | reaction energy (kJ/mol) |
|---|---|---|
| CCCC=N.F | 192 ± 2 | 72 ± 2 |
| CC/C=C\N.F | 198 ± 2 | 79 ± 2 |
| CC/C=C/F.N | 340 ± 2 | 107 ± 2 |
| CCCC(=N)F.[H][H] | 438 ± 2 | 115 ± 2 |
| CCC.N=CF | 456 ± 2 | 87 ± 2 |

* * *

# C=NOC(=O)CCC(C)=O

| product | barrier (kJ/mol) | reaction energy (kJ/mol) |
|---|---|---|
| C#N.CC(=O)CCC(=O)O | 147 ± 3 | -138 ± 3 |
| C=NOC1=CCC(C)(O)O1 | 211 ± 3 | 88 ± 3 |
| C=NOC1(O)CCC(=C)O1 | 235 ± 3 | 57 ± 3 |
| C=NO/C(O)=C/CC(C)=O | 324 ± 3 | 84 ± 3 |
| CC(=O)CCC1OC=NO1 | 326 ± 3 | 27 ± 3 |
| CC(=O)CCC(=O)OC=N | 331 ± 3 | -152 ± 3 |

* * *

# B[C@@](C)(O)[C@@](C)(S)CO

| product | barrier (kJ/mol) | reaction energy (kJ/mol) |
|---|---|---|
| BC(=C)C(C)(S)CO.O | 256 ± 3 | 26 ± 3 |